Computed reactant, transition state and product (gas phase, electronic energies; from a machine-learned potential, ±2 kJ/mol)

CC1=[O+]C(O)(Br)CO1 → CC(=[OH+])OCC(=O)Br

14
reactant, positions in Å
C 0.104 -0.936 -1.109
C -0.576 0.420 -1.320
O 1.127 -1.257 -1.900
Br -1.113 -2.394 -1.024
O -0.710 0.961 0.022
C 0.022 0.271 0.823
C 0.185 0.662 2.229
O 0.602 -0.747 0.328
H 0.050 1.109 -1.885
H -1.567 0.342 -1.751
H 1.675 -0.493 -2.122
H 1.134 1.193 2.320
H 0.231 -0.227 2.851
H -0.624 1.322 2.526

14
transition state, 44 kJ/mol above the reactant
C 0.045 -1.353 -1.590
C -0.695 -0.110 -1.204
O 1.174 -1.673 -1.137
Br -0.699 -2.460 -2.817
O 0.017 0.753 -0.357
C 0.084 0.333 0.964
C 0.414 1.450 1.886
O -0.109 -0.822 1.223
H -0.901 0.437 -2.125
H -1.646 -0.434 -0.773
H 1.452 -1.075 -0.413
H 1.097 2.150 1.415
H 0.824 1.050 2.806
H -0.512 1.982 2.108

14
product, -11 kJ/mol relative to the reactant
C -0.164 -1.532 -1.540
C -0.897 -0.262 -1.148
O 0.637 -2.084 -0.830
Br -0.709 -2.229 -3.183
O -0.150 0.683 -0.332
C 0.390 0.458 0.821
C 0.712 1.652 1.626
O 0.670 -0.689 1.263
H -1.165 0.317 -2.024
H -1.801 -0.546 -0.605
H 0.643 -1.400 0.537
H 1.424 2.256 1.063
H 1.139 1.354 2.575
H -0.188 2.248 1.763

Bond lengths, start to saddle to product (Å; atoms in order): C1–O8 1.53, 2.87, 3.04; O3–H11 0.97, 0.98, 1.53; O8–H11 2.69, 2.28, 1.02